Computed reactions and their energies (gas phase, no zero-point energy; relative to separate molecules; ±0.8 kcal/mol)

reactant: C=C(Cl)C(C)O.CC#CSNS
product: C=C=C(C[C@@H](Cl)[C@H](C)O)SNS
reaction energy: -24.8 kcal/mol

reactant: C=C(Cl)C(C)O.CC#CSNS
product: C=C=C(SNS)[C@@](C)(Cl)[C@H](C)O
reaction energy: -25.6 kcal/mol

reactant: C=C(Cl)C(C)O.CC#CSNS
product: C=C=C(SNS)[C@@](C)(Cl)[C@@H](C)O
reaction energy: -26.6 kcal/mol

reactant: C=C(Cl)C(C)O.CC#CSNS
product: C=C(Cl)C(C)O/C(=C/C)SNS
reaction energy: -30.1 kcal/mol